Calculated relative energies of isomers, kJ/mol (electronic energies, gas phase; best shapes found; ±3 kJ/mol)

| isomer | energy |
|---|---|
| C=C(C=O)C(C)Cl | 0 |
| C[C@H]1C[C@]1(Cl)C=O | 36 |
| C=C(C)/C(Cl)=C\O | 41 |
| C=CC/C(Cl)=C\O | 61 |

---

| isomer | energy |
|---|---|
| O=C(F)C1=NCCCN1CCl | 0 |
| O=C(F)C1=NCCCCN1Cl | 133 |
| C=CCCN/C(=N/Cl)C(=O)F | 156 |
| CCC/C=N\C(=N\Cl)C(=O)F | 157 |
| O=C1N2CCCCN(Cl)C12F | 244 |